Computed reactions, easiest found (gas phase, electronic energies; relative to separate molecules; ±0.7 kcal/mol)

# BC.Cc1ccccc1
→ CBC1C=CC(C)=CC1: activation energy 15.9 kcal/mol, ΔE 1.9 kcal/mol
→ CBC1C=C(C)C=CC1: activation energy 16.9 kcal/mol, ΔE 2.1 kcal/mol
→ CB[C@@H]1C=CC=C[C@H]1C: activation energy 17.0 kcal/mol, ΔE 1.9 kcal/mol
→ CBC1C=CCC=C1C: activation energy 37.8 kcal/mol, ΔE -0.1 kcal/mol
→ CB[C@H]1C=C[C@H](C)C=C1: activation energy 38.0 kcal/mol, ΔE 2.8 kcal/mol
→ CBC1C=CCC(C)=C1: activation energy 39.6 kcal/mol, ΔE -0.1 kcal/mol
→ CBC1(C)C=CCC=C1: activation energy 41.1 kcal/mol, ΔE 3.2 kcal/mol